Loss of methanol, calculated (gas phase, no zero-point energy; products apart, ions in contact; closed-shell steps only)

barrier, reaction energy in kcal/mol
C=COC(C)C(=O)C(=N)OC → C=COC(C)C(=O)C#N.CO: 67.5 ± 0.8, 18.3 ± 0.8
COC(C)C(=O)[SiH3] → C=CC(=O)[SiH3].CO: 71.7 ± 0.5, 18.0 ± 0.5
CC[C@H](C)C[C@@H](S)OC → CCC(C)CC=S.CO: 39.5 ± 0.6, 17.6 ± 0.6
CCC(C)(OC)PS → C/C=C(\C)PS.CO: 67.6 ± 0.6, 13.7 ± 0.6
CCC(C)(OC)PS → CC/C(C)=P\S.CO: 52.3 ± 0.6, 10.5 ± 0.6
COC1=C(C)C1OC → C=C1C=C1OC.CO: 62.8 ± 0.3, 24.2 ± 0.3
CO[C@]1(S)[C@@H](C)[C@@]1(F)P(C)Cl → CO.C[C@@H]1C(=S)[C@]1(F)P(C)Cl: 41.5 ± 0.8, 25.4 ± 0.8
CCC(CCl)(OC)C(C)=O → C/C=C(/CCl)C(C)=O.CO: 72.5 ± 0.7, 16.5 ± 0.7
COC(S)NC=S → CO.S=CNC=S: 33.2 ± 0.5, 8.9 ± 0.5
CO[C@H]1C[C@H](C)N=C1C → CC1=CCC(C)=N1.CO: 72.8 ± 0.6, 11.1 ± 0.6
CCC(CCl)(OC)C(C)=O → CC/C(=C/Cl)C(C)=O.CO: 74.2 ± 0.7, 17.7 ± 0.7
C/[O+]=C(/O)Cc1ccc(F)cc1 → CO.[O+]#CCc1ccc(F)cc1: 48.8 ± 0.8, 19.5 ± 0.8